Isomers, calculated energies in kcal/mol (gas phase, no zero-point energy; best shapes found; machine-learned potential, ±0.6 kcal/mol)

CCCSCc1ccc(Cl)cc1 < CC[C@@H]1SCC2=CCC(Cl)=C[C@@H]21 < C[C@@H]1CSCC2=C[C@@H]1C(Cl)=CC2
0, 13, 40

CC(C)=CC=C=CCO < C[C@@H]1COCCC2=C[C@@H]21 < C=C(C)C1C=C1CCO
0, 15, 19